Easiest reactions found, calculated (electronic energies, gas phase; products apart, ions in contact; machine-learned potential, ±3 kJ/mol)

CC(C)SC(=S)/N=C/S

| product | reaction energy (kJ/mol) | barrier (kJ/mol) |
|---|---|---|
| CC(C)SC(=S)NC=S | -45 | 125 |
| C=CC.S=C(S)/N=C/S | 116 | 201 |
| CC(C)=S.S=C=NCS | 65 | 206 |
| CC1CS/C(=N\CS)S1 | -34 | 369 |


FC(F)(F)/[O+]=C/c1ccccc1

| product | reaction energy (kJ/mol) | barrier (kJ/mol) |
|---|---|---|
| F[CH+]c1ccccc1.O=C(F)F | 40 | 212 |
| FC(F)F.[O+]#Cc1ccccc1 | 16 | 290 |


O=C1C2=C[C@H](O2)[C@@H]1SO

| product | reaction energy (kJ/mol) | barrier (kJ/mol) |
|---|---|---|
| O=C1C=CC(SO)C1=O | -409 | 62 |
| O=C=C1O[C@@H]2[C@@H](SO)[C@H]12 | -116 | 86 |